Computed reactions and their energies (electronic energies, gas phase; products apart; from a machine-learned potential, ±3 kJ/mol)

reaction, reaction energy (kJ/mol)
CC(C#C/C(C=O)=C\Cl)CS >> C=S.CC=C=C/C(C=O)=C\Cl  119
CC(C#C/C(C=O)=C\Cl)CS >> CC1CS/C1=C/C(C=O)=C\Cl  -71
CC(C#C/C(C=O)=C\Cl)CS >> C[C@H]1C(=C=C(C=O)CCl)[C@@H]1S  73
CC(C#C/C(C=O)=C\Cl)CS >> CC(=C=C=C(C=O)CCl)CS  24
CC(C#C/C(C=O)=C\Cl)CS >> O=CC(=C=C1CC1CS)CCl  72